[1,4] shift of a group, calculated barrier (gas phase, no zero-point energy; closed-shell steps only)

(barrier; kJ/mol)
NC1=C2C=C=C[C@@H](Cl)[C@@H]12>>NC1=CC(Cl)C=C2C=C12  73 ± 3
CCC/C(ONC)=C(/S)Br>>CCC/C([O-])=C(\Br)[SH+]NC  100 ± 3
CN(C)C(=C=O)C=N>>C[N-]C(=C=O)/C=[NH+]\C  327 ± 2
CC/N=C(\C=S)N(Cl)CCS>>CC/N=C(\C=S)[N-]CC[SH+]Cl  214 ± 9
C/C=C(\N)C(C)(CC)OC>>CCC(C)([O-])C(=[NH2+])C(C)C  313 ± 3
CO[C]C1=CC1Cl>>COC(Cl)=C1C=C1  109 ± 2